[1,4] hydrogen shift, calculated barrier and reaction energy (gas phase, no zero-point energy; closed-shell steps only)

barrier, reaction energy in kcal/mol
CC[C@@]1(C)C=C(O)[C@H](N=O)O1>>CC[C@@]1(C)C=C([O-])[C@H]([NH+]=O)O1  41.4 ± 2.1  26.5 ± 2.2
O=C1OC[SiH-]CC1=[OH+]>>O=C1C[SiH2]COC1=O  17.4 ± 0.6  -44.1 ± 0.6
C=C1CC(=C)C(S)=C(C)N1>>C=C1CC(C)=C([S-])C(C)=[NH+]1  37.2 ± 0.8  14.1 ± 0.7
C=C([O-])C1CCC1>>CC(=O)C1[CH-]CC1  49.0 ± 0.3  34.3 ± 0.4
O[C@@]12CCPC[C@@H]1OC=NC2>>[O-][C@@]12CCPC[C@@H]1OC=[NH+]C2  62.5 ± 0.8  46.3 ± 0.8
CC1=NC(C)(Cl)CB1O>>CC1=[NH+]C(C)(Cl)CB1[O-]  93.7 ± 0.6  19.5 ± 0.6
CC#CN(C)/C(N)=C\Cl>>C=[N+](/[C-]=C/C)/C(N)=C\Cl  60.9 ± 0.6  30.9 ± 0.6
CC(C)SC#CF>>CC(C)=[S+]/[C-]=C/F  54.1 ± 0.5  12.9 ± 0.5
C=C(CC(C)N)NO>>C/C(CC(C)N)=[NH+]\[O-]  32.2 ± 0.6  -3.7 ± 0.6
O=C1OC[SiH-]CC1=[OH+]>>O=C1C[SiH-]C[O+]=C1O  18.4 ± 0.6  0.1 ± 0.6
C=CC/C([O-])=C/C(C)=O>>C=[C-]CC(=O)CC(C)=O  55.5 ± 0.4  48.8 ± 0.4
CC(CCl)N=C=C=N>>C/C(CCl)=N\[C]C=N  38.8 ± 0.6  0.0 ± 0.6